Isomers by computed energy, kcal/mol (electronic energies, gas phase; best shapes found)

| isomer | energy |
|---|---|
| C=C1COC(SCCO)C1=C | 0.0 |
| C#C[C@@H]1COCCS[C@H]1OC | 25.4 ± 0.8 |
| C#CC(=C)C(OC)SCCO | 34.0 ± 0.8 |

| isomer | energy |
|---|---|
| C=C/C(F)=C\[PH]#[N+][O-] | 0.0 |
| C=C/C(F)=C(\P)N=O | 3.1 ± 2.1 |
| C/C=C(\F)C(=P)N=O | 4.7 ± 2.1 |
| C/C=C(/F)C(=P)N=O | 7.4 ± 2.1 |
| O=NC1(P)CC=C1F | 15.4 ± 2.1 |

| isomer | energy |
|---|---|
| C=C1CC(COC)C=CO1 | 0.0 |
| C#CCC(CC=O)COC | 19.7 ± 0.4 |
| COC[C@@H]1C=C=C[C@H](O)C1 | 38.7 ± 0.4 |

| isomer | energy |
|---|---|
| S=C=CC1CCC=N1 | 0.0 |
| SC#CC1CCC=N1 | 14.3 ± 0.6 |
| S/C=C1\C2CC=CN12 | 26.4 ± 0.6 |
| S=C=C1C2CCCN12 | 26.9 ± 0.6 |
| [S-]C#CC1CCC=[NH+]1 | 33.0 ± 0.6 |